Isomers by computed energy, kcal/mol (gas phase, no zero-point energy; best shapes found)

CCC(=S)C(C)=C=C=O < CCC(=C=C=C=O)SC < CSC1(C#CC=O)CC1 < C=[S+]C(=C=C=C[O-])CC
0.0, 12.2 ± 0.6, 17.0 ± 0.6, 34.5 ± 0.6

---

FC1BSC1 < BSC(=C)F < FC12[BH2-][S+]1C2 < FC1=C[SH+][BH2-]1 < FC1[BH2-][S+]=C1
0.0, 10.1 ± 0.3, 19.6 ± 0.3, 28.2 ± 0.3, 31.2 ± 0.4

---

CCC1=NOC(CO)(CO)C1 < CC/C(C/C(=C/O)CO)=N/O < C/C=C1\CC(CO)(CO)ON1 < CCC(C/C(=C/O)CO)N=O < CC/C(=C/C(CO)CO)N=O < CCC(C=C(CO)CO)N=O
0.0, 13.3 ± 0.8, 17.8 ± 0.8, 30.8 ± 0.8, 33.7 ± 0.8, 37.6 ± 0.8

---

CC(C)CC1CN=CC1=N < CC(C)C[C@H]1C[C@@]1(N)C#N < CC(C)[C@H]1[C@@H]2CN=C[C@@]21N < CC(C)CCCN=C=C=N < CC(C)CC1CN=C=C1N
0.0, 5.9 ± 0.7, 11.6 ± 0.7, 48.6 ± 0.7, 57.5 ± 0.7